Calculated reactions (gas phase, electronic energies; reactants and products apart; closed-shell steps only)

CCB(S)C[CH2:1][CH2:2][NH2:3]>>CCB(S)C[CH:1]=[CH2:2].[NH3:3]
broken C1–H4, C2–N3; formed N3–H4
activation energy 299 ± 3 kJ/mol   ΔE = 51 ± 2 kJ/mol

CCB(C[CH2:2][CH2:3]N)[SH:1]>>CCB(C[CH3:2])[S:1][CH2:3]N
broken S1–H4, C2–C3; formed S1–C3, C2–H4
activation energy 310 ± 3 kJ/mol   ΔE = 3 ± 2 kJ/mol

CCB(S)C[CH2:1][CH2:2][NH2:3]>>CCB(S)C[CH3:1].[CH2:2]=[NH:3]
broken C1–C2, N3–H4; formed C1–H4
activation energy 441 ± 2 kJ/mol   ΔE = 91 ± 2 kJ/mol

---

CC/C(=C/N=[O:3])[CH:2](N)[BH2:1]>>CCC(/C=N\[O:3][BH2:1])=[CH:2]\N
broken B1–C2; formed B1–O3
activation energy 28 ± 3 kJ/mol   ΔE = -222 ± 3 kJ/mol

B[CH:1](N)/C(=C\N=[O:2])CC>>B/[C:1](N)=C(\C=N/[OH:2])CC
broken C1–H3; formed O2–H3
activation energy 52 ± 3 kJ/mol   ΔE = -97 ± 3 kJ/mol

---

ClC12C[B:2]1O2.[O-]/C=C1\O[CH:1]=[S+]1>>O=CC1=[S+][CH:1]([B-:2]23CC2(Cl)O3)O1
formed C1–B2
activation energy -24 ± 3 kJ/mol   ΔE = -244 ± 9 kJ/mol

---

C(/[CH2:3][CH2:2][OH:1])=[C:4]1/CN1>>C(=[CH2:3])[CH:4]1CN1.[O:1]=[CH2:2]
broken O1–H5, C2–C3; formed C4–H5
activation energy 197 ± 2 kJ/mol   ΔE = 49 ± 2 kJ/mol

OCC/[CH:1]=[C:2]1\C[NH:3]1>>OCC[C@H:1]1[C@H:2]2C[N:3]12
broken N3–H4; formed C1–N3, C2–H4
activation energy 295 ± 2 kJ/mol   ΔE = 37 ± 2 kJ/mol

C(=C1/CN1)/[CH2:3][CH2:2][OH:1]>>C(=C1/CN1)/[CH:3]=[CH2:2].[OH2:1]
broken O1–C2, C3–H4; formed O1–H4
activation energy 303 ± 2 kJ/mol   ΔE = 37 ± 2 kJ/mol

OCC/[CH:1]=[C:2]1\C[NH:3]1>>OCC[C:1]#[C:2]C[NH2:3]
broken C1–H4, C2–N3; formed N3–H4
activation energy 359 ± 2 kJ/mol   ΔE = -33 ± 2 kJ/mol